Easiest reactions found, calculated (electronic energies, gas phase; products apart; closed-shell steps only)

Start: CCC/C(O)=C(\N)CC

| product | reaction energy (kcal/mol) | barrier (kcal/mol) | kind |
|---|---|---|---|
| CCCC(=O)C(N)CC | -10 ± 1 | 62 ± 1 | [1,3] hydrogen shift |
| C.C=C(N)C(=O)CCC | +2 ± 1 | 65 ± 1 | loss of methane |
| CCC=C=C(N)CC.O | +26 ± 1 | 81 ± 1 | loss of water |
| CCC.CCC(N)=C=O | +23 ± 1 | 94 ± 1 |  |

* * *

Start: O=CCOC1=C2CC2C1

| product | reaction energy (kcal/mol) | barrier (kcal/mol) | kind |
|---|---|---|---|
| C=CCC#COCC=O | -23 ± 1 | 33 ± 1 |  |
| C=C(OCC=O)C1=CC1 | -21 ± 1 | 36 ± 1 | ring opening |

* * *

Start: C[C@H]1CC=C(Cl)[C@H]1N=O

| product | reaction energy (kcal/mol) | barrier (kcal/mol) | kind |
|---|---|---|---|
| CC1C=CC(Cl)=C1.N=O | +24 ± 1 | 37 ± 2 |  |
| C[C@H]1C=C[C@]2(Cl)[C@H]1N2O | +10 ± 1 | 41 ± 1 |  |
| C=CC/C=C(Cl)\C=N/O | +5 ± 1 | 47 ± 1 |  |
| CC1CC=C(Cl)/C1=N\O | -17 ± 1 | 62 ± 1 | [1,3] hydrogen shift |